Computed reactions, easiest found (electronic energies, gas phase; products apart; closed-shell steps only; from a machine-learned potential, ±0.8 kcal/mol)

reaction, barrier, reaction energy (kcal/mol)
C#CC(F)=C=NC1(C)CC1>>C=C1CC1.C=C=C(F)C#N,69.5,8.9